Computed activation energies (gas phase, electronic energies; closed-shell steps only; machine-learned potential, ±0.03 eV)

**CC(C)=C=C(C)C=N**
  CC1=C(/C(C)=C\N)C1   barrier 2.63 eV
  C=C(C)/C=C(/C)C=N   barrier 3.02 eV  ([1,3] hydrogen shift)
  CC#C/C(C)=C\NC   barrier 3.69 eV  ([1,5] shift of a group)
  C=C(C)C#CC.C=N   barrier 3.74 eV
  CC1=CC(C)(C)N=C1   barrier 4.34 eV

* * *

**CC(P)(C=O)C(N)=C=O**
  C[C@@]1(C=O)P[C@@]1(N)C=O   barrier 1.16 eV
  C[C@@]1(C(N)=C=O)P[C@@H]1O   barrier 2.42 eV
  C[C@@]1(P)C(=C=O)N[C@H]1O   barrier 2.47 eV
  CC(P)(C=N)C=O.[C-]#[O+]   barrier 3.26 eV  (loss of carbon monoxide)

* * *

**C1CC2=C(C2)NN1**
  C=C1CC1=N.C=N   barrier 1.35 eV  (retro-[4+2] cycloaddition)
  C=C1C=NNCC1   barrier 2.31 eV